Calculated reactions, lowest barriers found (gas phase, no zero-point energy; products apart; ±0.02 eV)

product, reaction energy, barrier (eV)

From C[C@H]1O[C@@H](N)P1C
C/P=C\N.CC=O	+0.39	1.53  (retro-[2+2] cycloaddition)
C/C=P/C.NC=O	-0.13	1.67  (retro-[2+2] cycloaddition)
C/P=C/N.CC=O	+0.51	1.73  (retro-[2+2] cycloaddition)
CPC(C)OC=N	-0.18	1.98